Lowest calculated barriers found (gas phase, electronic energies; machine-learned potential, ±0.03 eV)

Reactions of C=C=C(CCCC)NC

| product | barrier (eV) | reaction energy (eV) | kind |
|---|---|---|---|
| C=C[C-](CCCC)[NH+]=C | 1.66 | 0.31 | [1,4] hydrogen shift |
| C=[C-]/C(=C\CCC)[NH2+]C | 3.19 | 2.34 | [1,3] hydrogen shift |